Calculated reaction energies (gas phase, electronic energies; reactants and products apart; closed-shell steps only; machine-learned potential)

reaction, reaction energy (kJ/mol)
BC.C=CCO -> CBC(C)CO | -142 ± 2
BC.C=CCO -> CBCCCO | -143 ± 2
BC.C=CCO -> BCC(C)CO | -98 ± 2
BC.C=CCO -> CB/C=C\CO.[H][H] | -6 ± 2
BC.C=CCO -> B/C=C/CO.C | -33 ± 2
C=CC(C)(C)C.[SiH4] -> CC(C)(C)CC[SiH3] | -127 ± 2
C=CC(C)(C)C.[SiH4] -> CC([SiH3])C(C)(C)C | -114 ± 2
C=CC(C)(C)C.[SiH4] -> CC(C)(C)/C=C\[SiH3].[H][H] | 32 ± 2
C=CC(C)(C)C.[SiH4] -> C=C([SiH3])C(C)(C)C.[H][H] | 26 ± 2
C=CC(C)(C)C.[SiH4] -> C=CC(C)(C)C[SiH3].[H][H] | 31 ± 2
CC(=O)OC(CN)CC=O -> CC(=O)O.NC/C=C/C=O | 58 ± 3
CC(=O)OC(CN)CC=O -> C[C@@]1(O)NC[C@@H](CC=O)O1 | 26 ± 3
CC(=O)OC(CN)CC=O -> C[C@@]1(O)OC=C[C@H](CN)O1 | 53 ± 3
CC(=O)OC(CN)CC=O -> CC(=O)OC(/C=C/O)CN | 32 ± 3
CC(=O)OC(CN)CC=O -> C=C(O)OC(CN)CC=O | 102 ± 3
CC(=O)OC(CN)CC=O -> CC(=O)CC=O.NCC=O | 119 ± 3
C=CS(C)(=O)=O.O -> CS(=O)(O)=CCO | 118 ± 2
C=CS(C)(=O)=O.O -> CS(=O)(=O)CCO | -69 ± 2
C=CS(C)(=O)=O.O -> C=CS(C)(=O)(O)O | 178 ± 2
C=CS(C)(=O)=O.O -> CC(O)S(C)(=O)=O | -79 ± 2
C=C.O=CO -> CCOC=O | -77 ± 1
C=C.O=CO -> O=CCCO | -27 ± 1
C=CCOC.[SiH4] -> COCC(C)[SiH3] | -131 ± 2
C=CCOC.[SiH4] -> COCCC[SiH3] | -134 ± 2
C=CCOC.[SiH4] -> C=CC.CO[SiH3] | -161 ± 2
C=CCOC.[SiH4] -> C.C=CCO[SiH3] | -178 ± 2
NCC(O)Cc1cccs1 -> C=C1CC=CS1.NCC=O | 155 ± 3
NCC(O)Cc1cccs1 -> N/C=C/Cc1cccs1.O | 50 ± 3
NCC(O)Cc1cccs1 -> CN.O=CCc1cccs1 | 82 ± 3
NCC(O)Cc1cccs1 -> Cc1cccs1.NCC=O | 68 ± 3
NCC(O)Cc1cccs1 -> NCC(O)/C=C1/C=CCS1 | 74 ± 3
NCC(CN)CO -> C=C(CN)CO.N | 48 ± 2
NCC(CN)CO -> C=C(CN)CN.O | 45 ± 2
NCC(CN)CO -> C=O.NCCCN | 83 ± 2
NCC(CN)CO -> CC(O)(CN)CN | -39 ± 2